Calculated reactions (gas phase, electronic energies; reactants and products apart; from a machine-learned potential, ±0.8 kcal/mol)

reactant: CS/[C:1](N)=C/[OH:2].C[NH:3]SCN
product: CS[CH:1](N)C=[O:2].C[NH:3]SCN
bonds: broken O2–H4, N3–H5; formed C1–H5, H4–N3
barrier: 23.7 kcal/mol
reaction energy: -4.3 kcal/mol

reactant: CS/[C:1](N)=[CH:2]/O.C[NH:3]SCN
product: CS[C:1](N)([CH2:2]O)[N:3](C)SCN
bonds: broken N3–H4; formed C1–N3, C2–H4
barrier: 46.7 kcal/mol
reaction energy: -11.9 kcal/mol

reactant: CNSC[NH2:3].CS/[C:1](N)=[CH:2]/O
product: CNSC[NH:3][C:1](N)(SC)[CH2:2]O
bonds: broken N3–H4; formed C1–N3, C2–H4
barrier: 60.8 kcal/mol
reaction energy: -11.5 kcal/mol